Isomers by computed energy, kcal/mol (gas phase, no zero-point energy; best shapes found; ±0.6 kcal/mol)

isomer,energy
NS(=O)(=O)CC(F)F,0.0
N=S(=O)(O)CC(F)F,26.0
NS(=O)(O)=CC(F)F,44.1

---

isomer,energy
C/N=C1/CC(Cl)(Cl)NC=N1,0.0
C/N=C(Cl)/N=C\N=C(/C)Cl,16.9
CN=C=N/C=N\C(C)(Cl)Cl,23.8
C=NC1=NC1NC(C)(Cl)Cl,50.3

---

isomer,energy
NSCC(=O)C(=O)F,0.0
O=C1CSNC1(O)F,2.4
N[S+]1[CH-]C1(O)C(=O)F,53.1

---

isomer,energy
CC1(F)OC(=N)OC12CC2,0.0
CCC(=O)C(C)(F)OC#N,3.8
CC(F)(OC#N)C1(O)CC1,18.9

---

isomer,energy
CC(Cl)C(=O)C#N,0.0
C=CC(O)(Cl)C#N,11.6
C[C@H]1O[C@@]1(Cl)C#N,20.5
C=COC(Cl)=C=N,49.4

---

isomer,energy
C/N=C(/C(C)=N)N(C)C,0.0
CC1=C(N(C)C)N(C)N1,37.0
C=C=C(N(C)C)N(C)N,46.3